Computed reactions and their energies (gas phase, no zero-point energy; reactants and products apart; closed-shell steps only; ±0.6 kcal/mol)

Start: C=CN(C)C.CP(C)C
1. C[NH+](C)[CH-]CCP(C)C; ΔE = 39.7 kcal/mol  (addition)

Start: C=COC.CN(C)/C=C\CCl
1. CO[C@@H](C)[C@H](/C=C\Cl)N(C)C; ΔE = -16.9 kcal/mol  (addition)

Start: C[C@@]1(O)CC[C@H](F)C1
1. CC1(O)CC=CC1.F; ΔE = 14.2 kcal/mol  (loss of hydrogen fluoride)
2. CC1(O)C=CCC1.F; ΔE = 14.5 kcal/mol  (loss of hydrogen fluoride)
3. CC1=CC(F)CC1.O; ΔE = 12.7 kcal/mol  (loss of water)
4. CC1=CCC(F)C1.O; ΔE = 13.0 kcal/mol  (loss of water)
5. CC(=O)CCC(C)F; ΔE = 0.9 kcal/mol
6. CCC(F)CC(C)=O; ΔE = 3.0 kcal/mol
7. C.O=C1CCC(F)C1; ΔE = 8.2 kcal/mol  (loss of methane)

Start: C#C/C=C\N(C)C.P
1. C=C=CC(P)N(C)C; ΔE = -16.4 kcal/mol  (addition)
2. C#CCC(P)N(C)C; ΔE = -15.4 kcal/mol  (addition)